Isomers, calculated energies in kcal/mol (electronic energies, gas phase; best shapes found; machine-learned potential, ±0.5 kcal/mol)

NC1=NCC(O)(S)C1 < C/C(N)=N\CC(O)=S < N=C1CC(O)(S)CN1 < C/N=C(/N)CC(=O)S < C/N=C(/N)CC(O)=S < C=C(N)NCC(=O)S < NC1=[NH+]CC(O)([S-])C1
0.0, 1.0, 2.8, 4.5, 6.0, 10.3, 17.9

---

F/C=C/C=C=S < FC1C=CC1=S < FC1=CC=C1S < F[C@H]1C2=C[C@@]21S < FSC1=CC=C1 < F[C@H]1[C@@H]2[C@H]3S[C@]213
0.0, 3.1, 42.8, 50.0, 55.3, 67.2

---

CCOC1OCCC1=O < C=CC(=O)C(O)OCC < CCO[C@H]1O[C@@H](C)C1=O < C=C=C(O)C(O)OCC
0.0, 4.6, 14.7, 31.3

---

C=C1OCC1(Br)C(=O)F < C#CC(Br)(CO)C(=O)F < C#COC/C(Br)=C(/O)F
0.0, 9.0, 42.4